Easiest calculated reactions found for COCCC=O, by partner (gas phase, no zero-point energy; relative to separate molecules; machine-learned potential, ±0.02 eV)

barrier and reaction energy in eV
hydrogen chloride → COCCC(O)Cl   1.02   -0.57
phosphaethene → COC/C=C/OPC   1.13   -1.10
isoprene → COCCC1CC(C)=CCO1   1.14   -1.05
N,N-dimethylvinylamine → COC/C=C/OC(C)N(C)C   1.34   -0.33
cyclopentadiene → COCCC(O)C1C=CC=C1   1.40   -0.67
pyridine → COCC[C@@H]1O[C@@H]2C=C[C@H]1C=N2   1.54   0.59
pyrrole → COCC[C@@H](O)[C@H]1C=CN=C1   1.81   0.09
phosphine → COCCC(O)P   1.91   -0.51